[R]C(C)=N with hydrogen sulfide (addition): computed barriers against R (gas phase, electronic energies; relative to separate molecules; lowest routes found; from a machine-learned potential)

R = acetyl: CC(=N)C(C)=O.S → CC(=O)C(C)(N)S

| R | barrier (kcal/mol) | reaction energy (kcal/mol) |
|---|---|---|
| dimethylphosphino | 23.2 ± 0.5 | -15.8 ± 0.5 |
| H | 23.9 ± 0.3 | -16.6 ± 0.3 |
| 2-furyl | 24.9 ± 0.6 | -10.9 ± 0.6 |
| propynyl | 24.9 ± 0.5 | -11.0 ± 0.5 |
| acetyl | 26.0 ± 0.5 | -14.2 ± 0.5 |
| 4-fluorophenyl | 26.3 ± 0.8 | -11.6 ± 0.8 |
| methoxycarbonyl | 27.4 ± 0.6 | -15.5 ± 0.6 |
| trifluoromethoxy | 36.7 ± 0.7 | -8.3 ± 0.6 |
| fluoro | 37.1 ± 0.4 | -9.4 ± 0.3 |